Calculated reactions (gas phase, electronic energies; products apart; machine-learned potential)

reactant: C/[CH:1]=C(/N(O)CF)[S:2][S:3][NH:4]C
product: C[CH2:1]C(N(O)CF)=[S:2].C[N:4]=[S:3]
bonds: broken S2–S3, N4–H5; formed C1–H5
reaction energy: 27.1 ± 2.1 kcal/mol
barrier: 32.4 ± 0.8 kcal/mol